Calculated reactions (gas phase, electronic energies; relative to separate molecules)

reaction, barrier (kcal/mol)
N#CCCC=C=O.O=CO -> N#CCCCC(=O)OC=O | 14.3 ± 0.7
N#CCCC=C=O.O=CO -> N#CC/C=C/C(=O)C(O)O | 52.5 ± 0.7
C[Si](C)(C)CC=C=O.O=CO -> C[Si](C)(C)C/C=C(/O)OC=O | 12.5 ± 0.8
C[Si](C)(C)CC=C=O.O=CO -> C[Si](C)(C)CCC(=O)OC=O | 14.3 ± 0.8
C[Si](C)(C)CC=C=O.O=CO -> C[Si](C)(C)/C=C\C(=O)OCO | 46.2 ± 0.8
C[Si](C)(C)CC=C=O.O=CO -> C[Si](C)(C)C(C=C=O)C(O)O | 73.0 ± 0.8
C[Si](C)(C)CC=C=O.O=CO -> C[Si](C)(C)C/C=C(/O)C(=O)O | 82.4 ± 0.8
CC(S)=C=O.O=CO -> C/C(S)=C(/O)OC=O | 12.0 ± 0.6
CC(S)=C=O.O=CO -> CC(S)C(=O)OC=O | 16.3 ± 0.6
CC(S)=C=O.O=CO -> C[C@@]1(S)C(=O)O[C@H]1O | 29.7 ± 0.6
CC(S)=C=O.O=CO -> CC(=S)C(=O)C(O)O | 30.6 ± 0.6
CC(S)=C=O.O=CO -> CC(=C=O)SC(O)O | 36.7 ± 0.6
CC(S)=C=O.O=CO -> CC(=S)C(=O)OCO | 42.4 ± 0.6
CC(=O)NCC=C=O.O=CO -> CC(=O)NCCC(=O)OC=O | 12.9 ± 0.8
CC(=O)NCC=C=O.O=CO -> CC(=O)NCC(C=O)C(=O)O | 34.4 ± 0.8
CC(=O)NCC=C=O.O=CO -> C=C(NCC=C=O)OC(O)O | 43.9 ± 0.8
CC(=O)NCC=C=O.O=CO -> CC(=O)NCC#COC(O)O | 46.3 ± 0.8
CC(=C=O)CC#N.O=CO -> CC(=C=O)CC(=N)OC=O | 21.5 ± 0.7
CC(=C=O)CC#N.O=CO -> CC(=C=O)C=C=NC(O)O | 46.3 ± 0.7
CC(=C=O)C1CC1.O=CO -> CC(C(=O)OC=O)C1CC1 | 16.1 ± 0.4
CC(=C=O)C1CC1.O=CO -> C=C(C(=O)C(O)O)C1CC1 | 48.3 ± 0.4
CC(=C=O)C1CC1.O=CO -> CC(C=O)(C(=O)O)C1CC1 | 52.4 ± 0.4
CC(=C=O)C1CC1.O=CO -> CC1=CCCC(O)OC1=O | 55.5 ± 0.4